Reactions found by calculation (gas phase, electronic energies; reactants and products apart)

CO[CH:4]=[CH2:3].FC(F)CC(C=[CH2:1])=[O:2] → CO[CH:4]1[CH2:1]C=C(CC(F)F)[O:2][CH2:3]1 ([4+2] cycloaddition): formed C1–C4, O2–C3; energy change -23.9 ± 0.8 kcal/mol   Ea = 32.5 ± 0.8 kcal/mol

C=[CH:3]OC.FC(F)CC(C=[CH2:1])=[O:2] → C=[C:3](OC)[CH2:1]/C=C(\CC(F)F)[OH:2] (addition): broken C3–H4; formed C1–C3, O2–H4; energy change -16.9 ± 0.8 kcal/mol   Ea = 82.7 ± 0.8 kcal/mol

CC([C:3](C)(C)[O:2][CH2:1]C)=[C:4]=O → CC(=[C:3](C)C)[CH:4]=O.C[CH:1]=[O:2] (loss of acetaldehyde): broken C1–H5, O2–C3; formed C4–H5; energy change 3.5 ± 0.4 kcal/mol   Ea = 47.4 ± 0.4 kcal/mol

CC[O:1][C:2](C)(C(C)=C=O)[CH3:3] → CC(=C=O)[C:2](C)=[CH2:3].CC[OH:1] (loss of ethanol): broken O1–C2, C3–H4; formed O1–H4; energy change 15.2 ± 0.4 kcal/mol   Ea = 63.4 ± 0.4 kcal/mol

CC(=C=O)C(C)(C)[O:3][CH2:2][CH3:1] → CC(=C=O)C(C)(C)[OH:3].[CH2:1]=[CH2:2] (loss of ethylene): broken C1–H4, C2–O3; formed O3–H4; energy change 17.8 ± 0.4 kcal/mol   Ea = 70.5 ± 0.4 kcal/mol

CC(C)(OC[CH3:1])[C:2](C)=C=[O:3] → CC1(C)OC[CH2:1][C:2]1(C)[C][OH:3] (rearrangement): broken C1–H4; formed C1–C2, O3–H4; energy change 35.5 ± 0.4 kcal/mol   Ea = 79.6 ± 0.4 kcal/mol

C[CH2:1][O:2][C:3](C)(C)[C:4](C)=C=O → C[C:3](C)=[O:2].C[CH2:1][C:4](C)=C=O (loss of acetone): broken C1–O2, C3–C4; formed C1–C4; energy change 2.7 ± 0.4 kcal/mol   Ea = 80.8 ± 0.4 kcal/mol

CCO[C:1](C)([CH3:2])[C:3](C)=C=O → CCO[CH:1](C)[CH2:2][C:3](C)=C=O (rearrangement): broken C1–C3, C2–H4; formed C1–H4, C2–C3; energy change 2.6 ± 0.4 kcal/mol   Ea = 104.2 ± 0.4 kcal/mol

C=C[C:1](COC(C)=O)=[O:2].O[NH2:3] → C=C[C:1](COC(C)=O)([OH:2])[NH:3]O (addition): broken N3–H4; formed C1–N3, O2–H4; energy change -11.2 ± 0.8 kcal/mol   Ea = 28.7 ± 0.8 kcal/mol

CC(=O)OCC(=O)[CH:2]=[CH2:1].N[OH:3] → CC(=O)OCC(=O)[CH2:2][CH2:1][O:3]N (addition): broken O3–H4; formed C1–O3, C2–H4; energy change -16.1 ± 0.8 kcal/mol   Ea = 40.1 ± 0.8 kcal/mol

C=C[C:1](=O)[CH2:2]OC(C)=O.O[NH2:3] → C=C[C:1](=O)[NH:3]O.CC(=O)O[CH3:2] (exchange): broken C1–C2, N3–H4; formed C1–N3, C2–H4; energy change -11.1 ± 0.8 kcal/mol   Ea = 59.4 ± 0.8 kcal/mol

C=[CH:1][C:2](=O)COC(C)=O.O[NH2:3] → C=[CH2:1].CC(=O)OC[C:2](=O)[NH:3]O (exchange): broken C1–C2, N3–H4; formed C1–H4, C2–N3; energy change -8.3 ± 0.8 kcal/mol   Ea = 61.2 ± 0.8 kcal/mol

C=CC/C(=[CH:1]/C)[CH2:2][CH2:3][OH:4] → C=CCC([CH2:1]C)=[CH2:2].[CH2:3]=[O:4] (loss of formaldehyde): broken C2–C3, O4–H5; formed C1–H5; energy change 20.2 ± 0.4 kcal/mol   Ea = 45.7 ± 0.4 kcal/mol

OCC/[C:3](=C\[CH3:4])C[CH:2]=[CH2:1] → OCC[C@@:3]1(C=[CH2:4])C[C@@H:2]1[CH3:1] (rearrangement): broken C4–H5; formed C1–H5, C2–C3; energy change 6.6 ± 0.4 kcal/mol   Ea = 59.6 ± 0.4 kcal/mol

C/[CH:3]=C(/C[CH:2]=[CH2:1])[CH2:4]CO → C[CH:3]1/C(=[CH:4]/CO)C[CH2:2][CH2:1]1 (rearrangement): broken C4–H5; formed C1–C3, C2–H5; energy change -16.7 ± 0.4 kcal/mol   Ea = 69.4 ± 2.0 kcal/mol

C/[CH:4]=C(\CCO)[CH2:3][CH:2]=[CH2:1] → C[CH2:4]C(CCO)=[CH2:3].[CH:1]#[CH:2] (loss of acetylene): broken C1–H5, C2–C3; formed C4–H5; energy change 39.3 ± 0.4 kcal/mol   Ea = 72.5 ± 0.4 kcal/mol

C=CC/C(=C/C)[CH2:1][CH2:2][OH:3] → C=CC/C(=C/C)[CH3:1].[CH2:2]=[O:3] (loss of formaldehyde): broken C1–C2, O3–H4; formed C1–H4; energy change 18.7 ± 0.4 kcal/mol   Ea = 92.6 ± 0.4 kcal/mol

C[C:1](C[NH2:3])(N=[S:4])[SiH3:2] → C/[C:1](C[NH:3][SiH3:2])=N/[SH:4] (rearrangement): broken C1–Si2, N3–H5; formed Si2–N3, S4–H5; energy change -30.2 ± 2.1 kcal/mol   Ea = 11.7 ± 2.1 kcal/mol

C[C:1](CN)([SiH3:2])[N:3]=S → C/[C:1](CN)=[N+:3](/[S-])[SiH3:2] ([1,2] shift of a group): broken C1–Si2; formed Si2–N3; energy change -25.5 ± 2.1 kcal/mol   Ea = 13.4 ± 2.1 kcal/mol

CC(CN)([SiH3:1])[N:2]=[S:3] → CC1(CN)[SiH2:1][N:2]1[SH:3] (rearrangement): broken Si1–H4; formed Si1–N2, S3–H4; energy change -10.0 ± 2.1 kcal/mol   Ea = 35.8 ± 2.1 kcal/mol

CC([SiH3])([CH2:1]N)[N:2]=S → CC([SiH3])([CH:1]=[NH2+])[NH:2][S-] ([1,3] hydrogen shift): broken C1–H3; formed N2–H3; energy change 4.8 ± 2.1 kcal/mol   Ea = 38.7 ± 2.1 kcal/mol

CC([SiH3])(C[NH2:1])[N:2]=[S:3] → CC1([SiH3])C[NH:1][S:3][NH:2]1 (rearrangement): broken N1–H4; formed N1–S3, N2–H4; energy change -14.6 ± 2.1 kcal/mol   Ea = 39.9 ± 2.1 kcal/mol

CC([SiH3])([CH2:1]N)[N:2]=[S:3] → C[C@@]1([SiH3])[C@@H:1](N)[N:2]1[SH:3] (rearrangement): broken C1–H4; formed C1–N2, S3–H4; energy change 0.4 ± 2.1 kcal/mol   Ea = 43.5 ± 2.1 kcal/mol

C[C@H]1COC[O:1][C@@H:2]1[OH:3] → CC(COC[OH:1])[CH:2]=[O:3] (rearrangement): broken O1–C2, O3–H4; formed O1–H4; energy change 8.9 ± 0.3 kcal/mol   Ea = 48.8 ± 0.3 kcal/mol

C[C@H:1]1COCO[C@@H:2]1[OH:3] → C[CH2:1]COCO[CH:2]=[O:3] (rearrangement): broken C1–C2, O3–H4; formed C1–H4; energy change -0.2 ± 0.3 kcal/mol   Ea = 86.1 ± 0.3 kcal/mol

O=[C:1]=C(S)C(CO)=[O:2] → O=[C:1]1C(S)=C(CO)[O:2]1 (ring closure (ring of 4)): formed C1–O2; energy change 17.2 ± 0.6 kcal/mol   Ea = 18.6 ± 0.6 kcal/mol

O=C(C[OH:3])[C:2](S)=[C:1]=O → O=C1C[O:3][C:1](=O)[CH:2]1S (rearrangement): broken O3–H4; formed C1–O3, C2–H4; energy change -18.5 ± 0.6 kcal/mol   Ea = 49.5 ± 0.6 kcal/mol

O=C(CO)[C:2](=[C:1]=O)[SH:3] → O=C(CO)[CH:2]1[C:1](=O)[S:3]1 (rearrangement): broken S3–H4; formed C1–S3, C2–H4; energy change 5.2 ± 0.6 kcal/mol   Ea = 51.4 ± 0.6 kcal/mol

O=C(CO)C(=[C:1]=O)[SH:2] → O=C(CO)C([CH:1]=O)=[S:2] ([1,3] hydrogen shift): broken S2–H3; formed C1–H3; energy change 10.5 ± 0.6 kcal/mol   Ea = 67.6 ± 2.1 kcal/mol

NC[C:1](O)(C#[N:2])[B:3](O)O → NC[C:1](O)=C=[N:2][B:3](O)O ([1,3] shift of a group): broken C1–B3; formed N2–B3; energy change 13.6 ± 0.6 kcal/mol   Ea = 48.4 ± 0.7 kcal/mol

OB(O)[C:1](O)(C#[N:2])[CH2:3][NH2:4] → OB(O)[C:1](O)=C=[NH:2].[CH2:3]=[NH:4] (fragmentation): broken C1–C3, N4–H5; formed N2–H5; energy change 47.7 ± 0.6 kcal/mol   Ea = 54.5 ± 0.6 kcal/mol

NC[C:1](O)(C#[N:2])[B:3](O)[OH:4] → NC[C:1](O)=C=[NH:2].O[B:3]=[O:4] (fragmentation): broken C1–B3, O4–H5; formed N2–H5; energy change 55.0 ± 0.6 kcal/mol   Ea = 57.4 ± 0.6 kcal/mol

OB(O)C(O)(C[NH2:3])[C:1]#[N:2] → OB(O)C1(O)C[NH:3][C:1]1=[NH:2] (rearrangement): broken N3–H4; formed C1–N3, N2–H4; energy change 13.1 ± 0.6 kcal/mol   Ea = 89.7 ± 0.6 kcal/mol

NCC(B(O)O)([OH:1])[C:2]#[N:3] → NCC1(B(O)O)[O:1][C:2]1=[NH:3] (rearrangement): broken O1–H4; formed O1–C2, N3–H4; energy change 25.8 ± 0.6 kcal/mol   Ea = 90.3 ± 0.6 kcal/mol